Loss of carbon dioxide, calculated reaction energy and barrier (gas phase, electronic energies; relative to separate molecules; products apart, ions in contact; closed-shell steps only)

reaction energy, barrier in kcal/mol
NC(=O)C(O)(CF)OC(=O)O → NC(=O)C(O)(O)CF.O=C=O: -4.6 ± 0.8, 33.9 ± 0.8
O=C(O)CC1CO1 → C=CCO.O=C=O: -14.2 ± 0.3, 36.3 ± 0.3
NO.O=C(O)C1CO1 → C1CO1.NO.O=C=O: -5.0 ± 0.6, 49.5 ± 0.6
C/[O+]=C(/C)OC(C)=O → C[O+]=C(C)C.O=C=O: -12.8 ± 0.3, 75.7 ± 0.3
O=C(O)CC1CO1 → CC1CO1.O=C=O: -6.2 ± 0.3, 76.1 ± 0.3